Loss of hydrogen cyanide: 10 computed examples (gas phase, electronic energies; closed-shell steps only; from a machine-learned potential)

(barrier; kJ/mol)
C=NPC(=S)C=O | C#N.O=CC(=P)S | 123 ± 2
C#CC(C)(C=N)CCF | C#N.C=C=C(C)CCF | 169 ± 3
C=NC1(O)CON(C)C(C)=N1 | C#N.CC1N=C(O)CON1C | 184 ± 3
C=NC(F)C#COC(C)C | C#N.CC(C)OC=C=CF | 189 ± 3
C=NCC(=C)CSCO | C#N.C=C(C)CSCO | 192 ± 3
CC(C)=CP(O)C#N | C#N.C=C(C)/C=P/O | 215 ± 2
C=NNPNC | C#N.CNPN | 267 ± 2
N#COCBr | C#N.O=CBr | 343 ± 8
C#CC(C)(C=N)CCF | C#CC(C)CCF.C#N | 404 ± 3
C=NC(C)CC=N | C#N.C=NC(C)C | 452 ± 9